Loss of ethane, calculated barrier (electronic energies, gas phase; closed-shell steps only; machine-learned potential)

(barrier; kJ/mol)
C#C[C@@H](O)[C@@](S)(CC)N(C)O → C#CC(O)C(=S)N(C)O.CC: 352 ± 3
C/C=N/C(=C/S)CCC → C=C(C=S)/N=C/C.CC: 288 ± 3
C=C(C#CC)[C@@H](C)[C@H](O)CC → C=C(C#CC)/C(C)=C/O.CC: 457 ± 2
CC[C@@H]1[BH2-]OC(=[SH+])[C@H]1C → CC.CC1=C[BH2-]OC1=[SH+]: 311 ± 3
CCC(S)CCCO → CC.OCCCC=S: 332 ± 2
CCOCC(C)(C)C[SiH3] → CC.CC(C)(C=O)C[SiH3]: 385 ± 9
CC[C@@]1(C)NC[C@H](O)O1 → CC.CC1=NCC(O)O1: 409 ± 3
CCO/C(S)=N\C → C=NC(=O)S.CC: 278 ± 2
CCOCC(C)(C)C[SiH3] → CC.CC1(C)CO[SiH2]C1: 320 ± 3
CCPO → CC.O=P: 301 ± 1